Computed reactant, transition state and product (gas phase, electronic energies; machine-learned potential, ±0.7 kcal/mol)

CO/C(Br)=C1\OCN(C)S1 → C=NCOC(=S)C(Br)OC

Reactant (Å):
C 0.23 2.81 1.70
O 1.11 1.70 1.55
C 0.49 0.50 1.58
Br -0.19 -0.09 3.25
C 0.44 -0.33 0.54
O 0.87 0.01 -0.71
C 0.96 -1.19 -1.50
N -0.13 -2.05 -1.16
C -1.41 -1.59 -1.72
S -0.12 -2.01 0.56
H 0.84 3.70 1.62
H -0.52 2.80 0.91
H -0.26 2.78 2.67
H 1.90 -1.69 -1.28
H 0.91 -0.88 -2.54
H -2.20 -2.25 -1.38
H -1.35 -1.66 -2.81
H -1.65 -0.57 -1.43

Transition state (Å), 51.8 kcal/mol above it:
C -0.63 2.42 0.86
O 0.44 1.48 0.86
C 0.14 0.23 1.22
Br -0.84 0.01 2.84
C 1.02 -0.82 0.80
O 1.64 -0.48 -0.36
C 1.24 -1.43 -1.42
N -0.11 -1.86 -1.24
C -0.95 -0.79 -1.09
S 0.78 -2.39 1.19
H -0.24 3.31 0.38
H -1.48 2.03 0.30
H -0.94 2.65 1.88
H 1.91 -2.29 -1.40
H 1.36 -0.84 -2.33
H -2.00 -1.04 -1.13
H -0.66 0.13 -1.61
H -0.77 -0.32 0.08

Product (Å), at -9.0 kcal/mol:
C 1.05 2.59 2.07
O 1.27 1.33 1.45
C 0.23 0.91 0.70
Br -1.37 0.44 1.82
C 0.56 -0.33 -0.08
O -0.11 -0.27 -1.24
C 0.02 -1.35 -2.19
N -0.93 -2.40 -2.06
C -1.77 -2.40 -1.11
S 1.56 -1.50 0.42
H 2.01 2.91 2.46
H 0.69 3.31 1.34
H 0.32 2.49 2.88
H 1.02 -1.77 -2.11
H -0.13 -0.87 -3.15
H -2.48 -3.22 -1.05
H -1.83 -1.61 -0.36
H -0.18 1.68 0.05

Bond lengths, start to saddle to product (Å; atoms in order): N8-S10 1.72, 2.64, 3.64; C9-H18 1.09, 1.27, 4.53; C3-H18 3.85, 1.56, 1.09